Calculated reactions, lowest barriers found (electronic energies, gas phase; reactants and products apart; closed-shell steps only)

C=C(O)OC(CO)COC
→ COC[C@H]1CO[C@@](C)(O)O1: barrier 38.5 ± 0.4 kcal/mol, energy change -25.1 ± 0.4 kcal/mol
→ CC(=O)O.COC/C=C/O: barrier 41.4 ± 0.4 kcal/mol, energy change -15.1 ± 0.4 kcal/mol  (loss of acetic acid)
→ C=C=O.COCC(O)CO: barrier 44.4 ± 0.4 kcal/mol, energy change 8.8 ± 0.4 kcal/mol  (loss of ketene)
→ COC[C@H]1CO[C@](C)(O)O1: barrier 46.0 ± 0.4 kcal/mol, energy change -22.7 ± 0.4 kcal/mol
→ COCC(CO)OC(C)=O: barrier 46.9 ± 0.4 kcal/mol, energy change -28.2 ± 0.4 kcal/mol  ([1,3] hydrogen shift)
→ C=C(O)OC(=C)COC.O: barrier 75.8 ± 0.4 kcal/mol, energy change 10.4 ± 0.4 kcal/mol  (loss of water)

BrC1=CCCO1.C/C(=C/O)NO
→ C[C@](C=O)(NO)[C@]1(Br)CCCO1: barrier 23.4 ± 0.8 kcal/mol, energy change -35.8 ± 0.8 kcal/mol  (addition)
→ C[C@](C=O)(NO)[C@@]1(Br)CCCO1: barrier 24.2 ± 0.8 kcal/mol, energy change -35.8 ± 0.8 kcal/mol  (addition)
→ C/C(=N\O)[C@H](O)[C@@H]1CCO[C@H]1Br: barrier 30.0 ± 0.8 kcal/mol, energy change -43.1 ± 0.8 kcal/mol  (addition)
→ C/C(=C/O)N(O)C1(Br)CCCO1: barrier 51.7 ± 0.9 kcal/mol, energy change -22.4 ± 0.8 kcal/mol  (addition)

CC(CO)N1CC[SiH2]N1
→ CCN1N[SiH2]OCC1C: barrier 55.1 ± 0.6 kcal/mol, energy change -25.6 ± 0.6 kcal/mol
→ C/C(CO)=N/CC[SiH2]N: barrier 74.6 ± 0.6 kcal/mol, energy change -18.6 ± 0.6 kcal/mol
→ C/C(CO)=N\CC[SiH2]N: barrier 78.0 ± 0.6 kcal/mol, energy change -24.9 ± 0.6 kcal/mol
→ CC(C)N1CC[SiH](O)N1: barrier 91.1 ± 0.6 kcal/mol, energy change -45.4 ± 0.6 kcal/mol
→ C=O.CCN1CC[SiH2]N1: barrier 98.7 ± 0.7 kcal/mol, energy change 21.7 ± 0.6 kcal/mol  (loss of formaldehyde)